Loss of chloride, calculated (gas phase, electronic energies; products in contact; closed-shell steps only; from a machine-learned potential, ±3 kJ/mol)

(barrier, reaction energy; kJ/mol)
C=NC(C)(Cl)SC → CC1=NC[S+]1C.[Cl-]: 203, 157
C=C/C(NC)=C(/C)C(C)(N)Cl → C=C/C(=[NH+]/C)C(C)C(C)=N.[Cl-]: 287, 44
FC1(NP)CNN1Cl → FC1(NP)C=[NH+]N1.[Cl-]: 313, 187
CC/C(C)=C/O/C(=C\Cl)CN → CCC1(C)C=[O+]C(CN)=C1.[Cl-]: 361, 118